Computed reactions, easiest found (electronic energies, gas phase; products apart)

reactant: NC(C1=CC1)=C(Cl)Cl
product: [CH2-]C1=C[NH2+]C1=C(Cl)Cl
barrier: 224 ± 9 kJ/mol
reaction energy: 153 ± 2 kJ/mol

reactant: NC(C1=CC1)=C(Cl)Cl
product: NC1=C=CCC1(Cl)Cl
barrier: 269 ± 2 kJ/mol
reaction energy: -2 ± 2 kJ/mol

reactant: NC(C1=CC1)=C(Cl)Cl
product: NC(=C1C=C1)C(Cl)Cl
barrier: 271 ± 2 kJ/mol
reaction energy: 44 ± 2 kJ/mol

reactant: BCN(C)C(C)(O)P(C)N
product: BCN(C)C(C)=O.CPN
barrier: 189 ± 3 kJ/mol
reaction energy: -6 ± 3 kJ/mol